Isomers, calculated energies in kcal/mol (electronic energies, gas phase; best shapes found; ±0.6 kcal/mol)

| isomer | energy |
|---|---|
| NC1PCCCS1 | 0.0 |
| N/C=P\CCCS | 12.7 |
| N/C=P/CCCS | 14.1 |
| N=CSCCCP | 14.2 |
| N=CPCCCS | 16.5 |
| C=CCPC(N)S | 20.3 |
| N=C[PH2]1CCCS1 | 33.0 |

| isomer | energy |
|---|---|
| N#Cn1[pH][nH]c(=O)c1=O | 0.0 |
| N#CN1[PH]#[N+]C(O)=C1[O-] | 1.6 |
| N#C/N=P/NC(=O)C=O | 9.4 |
| N#Cn1p[nH+]c(O)c1[O-] | 12.0 |
| O=C1N=C=NPNC1=O | 16.6 |
| N#CN(P=N)C(=O)C=O | 26.7 |

| isomer | energy |
|---|---|
| C#C/C=C(/F)C(=C)OC | 0.0 |
| COC1=C(F)C=C=CC1 | 14.0 |
| COC12CC=C1C=C2F | 39.3 |

| isomer | energy |
|---|---|
| C#CCC(C)(C)SC | 0.0 |
| C#CC(C)(C)CSC | 1.6 |
| C#CCC(C)CSC | 1.9 |
| C=C1CC1(C)CSC | 5.1 |